Reactions found by calculation (gas phase, electronic energies; products apart; closed-shell steps only; ±0.9 kcal/mol)

O=C(O)c1ccc([SH:2])[cH:1]c1 → O=C(O)C1=C[CH2:1]C(=[S:2])C=C1 ([1,3] hydrogen shift): broken S2-H3; formed C1-H3; barrier 65.3 kcal/mol, ΔE 24.5 kcal/mol

O=[C:2]([c:1]1ccc(S)cc1)[OH:3] → O=[C:2]=[O:3].Sc1cc[cH:1]cc1 (loss of carbon dioxide): broken C1-C2, O3-H4; formed C1-H4; barrier 73.4 kcal/mol, ΔE -1.8 kcal/mol

Sc1cc[c:2](C(=[O:3])[OH:4])[cH:1]c1 → SC1=C[CH2:1][C:2]2(C=C1)C(=[O:4])[O:3]2 (rearrangement): broken O4-H5; formed C1-H5, C2-O3; barrier 76.9 kcal/mol, ΔE 60.0 kcal/mol

O=C(OO)c1ccc([SH:2])[cH:1]c1 → O=C(OO)C1=C[CH2:1]C(=[S:2])C=C1 (hydrogen shift): broken S2-H3; formed C1-H3; barrier 65.4 kcal/mol, ΔE 25.3 kcal/mol

O=C(O)c1ccc([O:1][S:2](=O)(=O)[OH:3])cc1 → O=C(O)c1ccc([OH:1])cc1.O=[S:2](=O)=[O:3] (fragmentation): broken O1-S2, O3-H4; formed O1-H4; barrier 37.0 kcal/mol, ΔE 20.4 kcal/mol

O=S(=O)(O)Oc1cc[c:1]([C:2](=O)[OH:3])cc1 → O=S(=O)(O)Oc1cc[cH:1]cc1.O=[C:2]=[O:3] (loss of carbon dioxide): broken C1-C2, O3-H4; formed C1-H4; barrier 75.1 kcal/mol, ΔE -3.2 kcal/mol

O=S(=O)(O)Oc1cc[c:2](C(=[O:3])[OH:4])[cH:1]c1 → O=S(=O)(O)OC1=C[CH2:1][C:2]2(C=C1)C(=[O:4])[O:3]2 (rearrangement): broken O4-H5; formed C1-H5, C2-O3; barrier 78.0 kcal/mol, ΔE 60.0 kcal/mol

O=NOc1ccc([O:1][C:2](=O)[CH3:3])cc1 → O=NOc1ccc([OH:1])cc1.O=[C:2]=[CH2:3] (loss of ketene): broken O1-C2, C3-H4; formed O1-H4; barrier 69.7 kcal/mol, ΔE 34.5 kcal/mol

O=NOc1ccc([O:2][C:3](=O)[CH3:4])[cH:1]c1 → O=NOC1=C[CH2:1]C(=[O:2])C=C1.O=[C:3]=[CH2:4] (loss of ketene): broken O2-C3, C4-H5; formed C1-H5; barrier 75.6 kcal/mol, ΔE 53.0 kcal/mol